Lowest calculated barriers found (electronic energies, gas phase; from a machine-learned potential, ±0.6 kcal/mol)

reactant: C[C@H]1C=CO[C@@H](SS)C1
product: C[C@@H]1C[C@H]2O[C@@H](C1)SS2
barrier: 42 kcal/mol
reaction energy: -8 kcal/mol

reactant: C[C@H]1C=CO[C@@H](SS)C1
product: CC(/C=C/SS)CC=O
barrier: 67 kcal/mol
reaction energy: +6 kcal/mol

reactant: C[C@H]1C=CO[C@@H](SS)C1
product: C[C@H]1C=CO[C@H]1CSS
barrier: 94 kcal/mol
reaction energy: +5 kcal/mol